Calculated reaction path (electronic energies, gas phase; ±0.6 kcal/mol)

CC1CSCN(Cl)C1 → CC1CSN(CCl)C1

Reactant (Å):
C -1.957 0.783 0.096
C -0.492 0.398 -0.055
C 0.308 0.863 1.169
S 1.823 -0.115 1.428
C 2.069 -0.587 -0.283
N 1.010 -1.521 -0.701
Cl 1.033 -1.511 -2.458
C -0.334 -1.105 -0.241
H -2.515 0.565 -0.814
H -2.415 0.231 0.918
H -2.060 1.847 0.311
H -0.095 0.890 -0.946
H 0.559 1.920 1.090
H -0.286 0.722 2.073
H 3.028 -1.093 -0.358
H 2.095 0.309 -0.908
H -0.503 -1.612 0.711
H -1.055 -1.493 -0.956

Transition state (Å), 33.9 kcal/mol above it:
C -1.973 0.815 0.190
C -0.511 0.437 0.006
C 0.327 0.816 1.231
S 1.752 -0.304 1.336
C 2.042 -0.523 -0.485
N 1.078 -1.485 -0.154
Cl 1.264 -1.822 -2.692
C -0.338 -1.058 -0.209
H -2.543 0.567 -0.703
H -2.407 0.277 1.033
H -2.083 1.883 0.374
H -0.126 0.963 -0.867
H 0.684 1.844 1.202
H -0.228 0.657 2.155
H 3.025 -0.937 -0.655
H 1.799 0.353 -1.071
H -0.851 -1.621 0.573
H -0.699 -1.374 -1.184

Product (Å), at -16.5 kcal/mol:
C -2.026 0.774 0.306
C -0.549 0.483 0.096
C 0.311 0.851 1.313
S 1.585 -0.464 1.439
C 1.949 -0.784 -1.128
N 1.145 -1.265 -0.020
Cl 1.696 -1.817 -2.565
C -0.286 -1.003 -0.184
H -2.605 0.501 -0.575
H -2.408 0.203 1.154
H -2.197 1.832 0.506
H -0.195 1.061 -0.761
H 0.768 1.832 1.212
H -0.274 0.824 2.231
H 2.995 -0.861 -0.859
H 1.715 0.234 -1.445
H -0.818 -1.615 0.544
H -0.593 -1.299 -1.186

Bond lengths, start to saddle to product (Å; atoms in order): S4-C5 1.79, 1.86, 2.61; N6-Cl7 1.76, 2.57, 2.66; S4-N6 2.68, 2.02, 1.72; C5-Cl7 2.58, 2.68, 1.79


C[C@H](O)[C@@H](C=O)CNN → C[C@H](O)[C@@H]1CNN[C@@H]1O

Reactant (Å):
C -0.910 0.173 2.306
C -0.105 0.901 1.247
O -0.600 2.230 1.074
C -0.189 0.279 -0.143
C 0.635 1.159 -1.071
O 1.838 1.231 -0.975
C 0.332 -1.150 -0.190
N -0.127 -1.809 -1.407
N 0.312 -1.068 -2.548
H -0.903 0.748 3.233
H -0.494 -0.808 2.527
H -1.944 0.056 1.983
H 0.951 0.940 1.536
H -0.460 2.714 1.889
H -1.233 0.290 -0.464
H 0.089 1.764 -1.806
H 1.427 -1.117 -0.107
H -0.057 -1.735 0.641
H 0.256 -2.747 -1.427
H 1.300 -1.212 -2.736
H -0.219 -1.386 -3.345

Transition state (Å), 28.8 kcal/mol above it:
C -0.621 0.286 2.378
C -0.056 0.881 1.102
O -0.590 2.188 0.881
C -0.418 0.086 -0.133
C 0.366 0.579 -1.355
O 1.704 0.727 -1.197
C -0.049 -1.388 -0.086
N -0.162 -1.793 -1.500
N 0.442 -0.702 -2.231
H -0.385 0.924 3.228
H -0.202 -0.702 2.573
H -1.705 0.201 2.306
H 1.035 0.930 1.147
H -0.065 2.815 1.378
H -1.491 0.185 -0.319
H -0.151 1.374 -1.904
H 0.968 -1.500 0.300
H -0.734 -1.994 0.501
H 0.407 -2.612 -1.680
H 1.575 -0.390 -2.015
H 0.035 -0.642 -3.158

Product (Å), at -10.9 kcal/mol:
C -0.653 0.353 2.315
C 0.028 0.828 1.045
O -0.326 2.180 0.753
C -0.394 0.031 -0.169
C 0.339 0.375 -1.459
O 1.720 0.448 -1.172
C -0.140 -1.473 -0.079
N 0.016 -1.925 -1.484
N 0.086 -0.753 -2.332
H -0.389 0.999 3.153
H -0.346 -0.662 2.567
H -1.737 0.375 2.196
H 1.113 0.747 1.151
H -0.000 2.735 1.463
H -1.457 0.220 -0.342
H -0.020 1.292 -1.931
H 0.769 -1.668 0.495
H -0.968 -1.998 0.392
H 0.914 -2.375 -1.582
H 2.174 0.368 -2.014
H -0.831 -0.645 -2.750

Changing bonds at start, saddle and product (Å; atoms numbered as listed): N9-H20 1.02, 1.19, 2.39; C5-N9 2.69, 1.55, 1.45; O6-H20 3.06, 1.39, 0.96


COc1ccc(C#N)cc1.C[O-] → CO.COc1c[c-]c(C#N)cc1 (hydrogen transfer between molecules)

Reactant (Å):
C 2.886 0.135 1.137
N 4.015 0.074 1.392
C 1.486 0.295 0.856
C 0.897 1.514 1.190
C -0.452 1.738 0.946
C -1.205 0.721 0.359
O -2.539 0.837 0.074
C -3.151 2.062 0.399
C -0.610 -0.495 0.030
C 0.736 -0.734 0.268
H 1.495 2.292 1.645
H -0.890 2.687 1.213
H -4.191 1.970 0.100
H -2.692 2.893 -0.142
H -3.098 2.264 1.471
H -1.208 -1.275 -0.421
H 1.121 -1.768 -0.005
C 1.518 -3.061 -1.913
O 1.225 -3.295 -0.608
H 0.813 -3.538 -2.635
H 1.503 -1.972 -2.192
H 2.528 -3.410 -2.229

Transition state (Å), 1.9 kcal/mol above it:
C 2.841 0.115 1.113
N 3.973 0.054 1.359
C 1.436 0.270 0.837
C 0.860 1.494 1.186
C -0.490 1.728 0.948
C -1.242 0.712 0.358
O -2.581 0.836 0.076
C -3.188 2.060 0.403
C -0.648 -0.502 0.020
C 0.703 -0.776 0.239
H 1.465 2.267 1.643
H -0.924 2.677 1.222
H -4.230 1.973 0.106
H -2.729 2.893 -0.136
H -3.134 2.263 1.475
H -1.277 -1.259 -0.435
H 1.112 -2.017 -0.120
C 1.653 -2.973 -1.891
O 1.336 -3.156 -0.563
H 0.956 -3.490 -2.577
H 1.628 -1.903 -2.181
H 2.664 -3.335 -2.149

Product (Å), at -0.3 kcal/mol:
C 2.844 0.206 1.134
N 3.978 0.138 1.374
C 1.436 0.345 0.854
C 0.859 1.571 1.200
C -0.492 1.799 0.960
C -1.231 0.773 0.371
O -2.575 0.887 0.084
C -3.188 2.108 0.408
C -0.627 -0.440 0.041
C 0.730 -0.729 0.260
H 1.459 2.350 1.655
H -0.933 2.747 1.228
H -4.229 2.015 0.111
H -2.733 2.944 -0.130
H -3.137 2.314 1.481
H -1.274 -1.188 -0.410
H 1.168 -2.377 -0.193
C 1.635 -3.100 -1.938
O 1.320 -3.307 -0.593
H 0.918 -3.606 -2.598
H 1.621 -2.033 -2.186
H 2.633 -3.486 -2.180

Bond lengths, start to saddle to product (Å; atoms in order): C10-H17 1.14, 1.36, 1.76; H17-O19 1.65, 1.24, 1.02